Calculated reactions, lowest barriers found (gas phase, no zero-point energy; relative to separate molecules; ±0.019 eV)

reaction, barrier, reaction energy (eV)
O=C=NCS.S >> O=C(S)NCS  1.46  -0.82
O=C=NCS.S >> O/C(S)=N/CS  1.70  -0.13
O=C=NCS.S >> O[C]N(S)CS  2.31  +1.67
O=C=NCC1CO1.S >> O=C(S)NCC1CO1  1.52  -0.75
O=C=NCC1CO1.S >> O/C(S)=N/CC1CO1  1.73  -0.07